Computed reactant, transition state and product (electronic energies, gas phase; machine-learned potential, ±3 kJ/mol)

O=C(Cl)C(CO)OC[SiH3] → Cl.O=C1OCC1OC[SiH3] (loss of hydrogen chloride)

18
reactant, positions in Å
O 1.13 -0.45 -2.04
C 0.22 0.28 -1.87
Cl -0.54 1.16 -3.25
C -0.46 0.64 -0.56
C -0.30 2.14 -0.28
O 1.01 2.60 -0.50
O 0.08 -0.08 0.51
C -0.26 -1.46 0.52
Si 0.44 -2.21 2.10
H -1.53 0.41 -0.68
H -1.03 2.69 -0.87
H -0.52 2.28 0.78
H 1.09 2.85 -1.42
H 0.16 -1.97 -0.36
H -1.35 -1.58 0.48
H -0.15 -1.53 3.27
H 0.08 -3.64 2.12
H 1.90 -2.07 2.12

18
transition state, 136 kJ/mol above the reactant
O 1.76 -0.07 -1.73
C 0.89 0.58 -1.34
Cl -0.50 1.71 -3.30
C -0.33 0.66 -0.42
C -0.10 2.16 -0.20
O 1.02 2.30 -1.13
O -0.15 -0.08 0.73
C -0.51 -1.46 0.57
Si 0.10 -2.40 2.09
H -1.23 0.41 -0.97
H -0.92 2.79 -0.51
H 0.25 2.37 0.80
H 0.56 2.44 -2.06
H -0.04 -1.88 -0.32
H -1.59 -1.55 0.45
H -0.48 -1.80 3.31
H -0.34 -3.80 1.96
H 1.57 -2.33 2.14

18
product, 31 kJ/mol relative to the reactant
O 1.52 -0.26 -1.94
C 0.86 0.52 -1.34
Cl -0.98 2.83 -3.72
C -0.30 0.53 -0.34
C -0.05 2.03 -0.29
O 0.97 1.90 -1.34
O -0.10 -0.13 0.87
C -0.27 -1.55 0.74
Si 0.14 -2.34 2.40
H -1.25 0.24 -0.82
H -0.86 2.68 -0.62
H 0.40 2.37 0.64
H 0.09 2.62 -3.04
H 0.39 -1.94 -0.04
H -1.30 -1.78 0.44
H -0.76 -1.80 3.44
H -0.07 -3.80 2.27
H 1.54 -2.07 2.76

Changing bonds at start, saddle and product (Å; atoms numbered as listed): C2–Cl3 1.80, 2.65, 3.80; O6–H13 0.96, 1.05, 2.05; C2–O6 2.80, 1.74, 1.38; Cl3–H13 2.98, 1.79, 1.28